Reactions found by calculation (gas phase, no zero-point energy; reactants and products apart; closed-shell steps only)

reactant: CC(O)/[CH:1]=[CH:2]/S.CC1(N)[CH2:3][PH:4]1
product: C[C@@H](O)[C@@H:1]1[C@@H:2](S)[PH:4][C@@](C)(N)[CH2:3]1
bonds: broken C3–P4; formed C1–C3, C2–P4
reaction energy: -1.82 ± 0.03 eV
barrier: 2.48 ± 0.09 eV

reactant: CC(O)/C=[CH:1]/S.CC1(N)[CH2:2][PH:3]1
product: C[C@@H](O)/C=[C:1](/S)[CH2:2][C@](C)(N)[PH2:3]
bonds: broken C1–H4, C2–P3; formed C1–C2, H4–P3
reaction energy: -0.80 ± 0.03 eV
barrier: 2.58 ± 0.09 eV

reactant: CC(O)/[CH:1]=[CH:2]/S.CC1(N)P[CH2:3]1
product: C[C@@H](O)[C@H:1]([CH2:2]S)[C@H:3]1P[C@@]1(C)N
bonds: broken C3–H4; formed C1–C3, C2–H4
reaction energy: -1.08 ± 0.03 eV
barrier: 3.80 ± 0.03 eV


reactant: CC(F)CC(C=[CH2:1])=[C:2]=O
product: CC(F)CC1=C[CH2:1][C:2]1=O
bonds: formed C1–C2
reaction energy: -0.01 ± 0.03 eV
barrier: 1.27 ± 0.03 eV

reactant: C=CC(=C=O)[CH2:1][CH:2](C)[F:3]
product: C=CC(=C=O)/[CH:1]=[CH:2]/C.[FH:3]
bonds: broken C1–H4, C2–F3; formed F3–H4
reaction energy: +0.59 ± 0.03 eV
barrier: 2.64 ± 0.03 eV

reactant: C=CC(=C=O)C[CH:1]([CH3:2])[F:3]
product: C=CC(=C=O)C[CH:1]=[CH2:2].[FH:3]
bonds: broken C1–F3, C2–H4; formed F3–H4
reaction energy: +0.75 ± 0.03 eV
barrier: 2.73 ± 0.03 eV

reactant: C=CC(CC(F)[CH3:3])=[C:1]=[O:2]
product: C=CC1=[C:1]([OH:2])[CH2:3]C(F)C1
bonds: broken C3–H4; formed C1–C3, O2–H4
reaction energy: -0.52 ± 0.03 eV
barrier: 3.23 ± 0.03 eV

reactant: CC(F)C[C:3](=C=[O:4])[CH:2]=[CH2:1]
product: CC(F)C[C:3]#C[OH:4].[CH:1]#[CH:2]
bonds: broken C1–H5, C2–C3; formed O4–H5
reaction energy: +3.14 ± 0.03 eV
barrier: 3.89 ± 0.03 eV